Loss of hydrogen fluoride, calculated (gas phase, no zero-point energy; products apart, ions in contact; closed-shell steps only; ±0.6 kcal/mol)

barrier, reaction energy in kcal/mol
C[C@@]1(F)CC[C@H](C=N)CC1>>CC1=CCC(C=N)CC1.F  63.5  17.1
FC1(F)CCON1>>F.FC1=CCON1  59.4  28.6
CO[C@H](N)[C@]1(F)O[C@H]1CO>>COC(N)C(=O)CC=O.F  50.2  -15.0
CN/C(C)=C(/S)C(O)F>>C/N=C(C)/C(S)=C\O.F  27.6  5.2
CP(C)CC(C(=O)[O-])C(F)(F)F>>CP(C)CC(C(=O)[O-])=C(F)F.F  70.2  11.6
CC1=CN(N)SC(F)(CBr)O1>>CC1=CN(N)S/C(=C/Br)O1.F  58.1  16.0
C=C(F)C1=CCC1>>C=C=C1C=CC1.F  87.7  29.9
CC(=O)NC(C)(F)NN>>CC(=O)N/C(C)=N\N.F  43.5  7.8
CNC(F)(CBr)CCF>>C/N=C(/CBr)CCF.F  42.3  15.0
CP1C[C@H](F)[C@@H]2CB21>>CP1C=CC2CB21.F  58.7  12.8